Isomers by computed energy, kJ/mol (electronic energies, gas phase; best shapes found; from a machine-learned potential)

isomer,energy
C/C=C\C(C)(C)C=O,0
C/C=C\OC=C(C)C,54 ± 1
C=C[C@H]1O[C@H]1C(C)C,81 ± 1

isomer,energy
NC1(Cl)CC(=O)NO1,0
NOC(=O)/C=C(\N)Cl,5 ± 2
NO/C(Cl)=C\C(N)=O,57 ± 2
NC1(Cl)C=C(O)NO1,80 ± 2
NOC(N)(Cl)C=C=O,118 ± 2

isomer,energy
C/C=C1\C(=O)NC=C1C,0
C=Cc1c(C)c[nH]c1O,51 ± 3
CCC1=C(C)C=NC1=O,51 ± 3
C/C=C1/C(C)=CN=C1O,56 ± 3
C=C1C=[NH+]C([O-])=C1CC,126 ± 3
CC=C=C(C)CN=C=O,127 ± 3
CC=C=C(C)/C=N\C=O,189 ± 3
C/C(C=N)=C1/C(=O)C1C,250 ± 3

isomer,energy
N=N/C=C/N,0
[N-]=[N+]=CCN,19 ± 1
C1=NNNC1,38 ± 1
C=C/N=N\N,77 ± 2

isomer,energy
CC1=C(O)C=CC1,0
CC1C=CC(O)=C1,7 ± 1
CC1C=CC=C1O,8 ± 1
CC1=CC=CC1O,27 ± 1
CC1(O)C=CC=C1,27 ± 1
CC/C=C\C=C=O,53 ± 1

isomer,energy
CC1=CC[C@@H](Cl)[C@]1(O)F,0
C=C1CC[C@@H](Cl)[C@]1(O)F,23 ± 3
C/C=C/CC(Cl)C(=O)F,24 ± 3
C[C@]12CC[C@@H](Cl)[C@@]1(F)O2,66 ± 3
CC(=O)CC/C(Cl)=C/F,70 ± 3